Calculated relative energies of isomers, kJ/mol (electronic energies, gas phase; best shapes found)

O=CCC/N=C(\O)C#CCCl < O=C(C#CCCl)N1CCCO1 < OC(=C=C=CCl)N1CCCO1 < O=[N+]1CCCC(CCl)=C=C1[O-]
0, 112 ± 3, 206 ± 3, 218 ± 9

CC1CPCC(=N)O1 < C=C(C)OC(=N)CP < C=C(C)OC1(N)CP1
0, 88 ± 2, 128 ± 2